Calculated reactions, lowest barriers found (electronic energies, gas phase; products apart; closed-shell steps only)

Start: FC1=C(F)OCCC1
- C=C.C=C(F)C(=O)F: Ea = 43.0 ± 0.6 kcal/mol   energy change 12.6 ± 0.6 kcal/mol  (retro-[4+2] cycloaddition)
- O=C(F)C1(F)CCC1: Ea = 52.9 ± 2.1 kcal/mol   energy change -12.7 ± 0.6 kcal/mol  ([1,3] shift of a group)
- C=CCC(F)C(=O)F: Ea = 58.3 ± 0.6 kcal/mol   energy change -12.7 ± 0.6 kcal/mol
- F.FC1=C=CCCO1: Ea = 91.2 ± 0.6 kcal/mol   energy change 47.4 ± 0.6 kcal/mol  (loss of hydrogen fluoride)

Start: NCN1CC1OC=S
- [CH2-]/[N+](=C\OC=S)CN: Ea = 55.2 ± 0.6 kcal/mol   energy change 28.2 ± 0.6 kcal/mol  (ring opening)
- N/C=N/CCOC=S: Ea = 61.7 ± 0.6 kcal/mol   energy change -26.7 ± 0.6 kcal/mol
- NCN1C=C1.O=CS: Ea = 65.0 ± 0.6 kcal/mol   energy change 55.3 ± 0.6 kcal/mol
- CC(/N=C\N)OC=S: Ea = 67.6 ± 2.1 kcal/mol   energy change -30.4 ± 0.6 kcal/mol
- CC(/N=C/N)OC=S: Ea = 70.1 ± 2.1 kcal/mol   energy change -32.8 ± 0.6 kcal/mol
- C=N.S=COC1CN1: Ea = 71.0 ± 0.6 kcal/mol   energy change 20.8 ± 0.6 kcal/mol
- C1OC2CN2CNS1: Ea = 76.7 ± 0.6 kcal/mol   energy change 5.2 ± 0.6 kcal/mol

Start: CCC(=S)C(C)CCl
- C/C=C(/S)C(C)CCl: Ea = 60.6 ± 0.6 kcal/mol   energy change 6.5 ± 0.6 kcal/mol  ([1,3] hydrogen shift)
- C=C(C)C(=S)CC.Cl: Ea = 60.7 ± 0.6 kcal/mol   energy change 15.0 ± 0.6 kcal/mol  (loss of hydrogen chloride)
- C/C=C\Cl.CCC=S: Ea = 67.0 ± 0.6 kcal/mol   energy change 27.8 ± 0.6 kcal/mol
- CC[C@]1(S)C[C@H]1CCl: Ea = 67.9 ± 0.6 kcal/mol   energy change 9.5 ± 0.6 kcal/mol
- C=C.CC(C=S)CCl: Ea = 68.6 ± 2.1 kcal/mol   energy change 31.0 ± 0.6 kcal/mol  (loss of ethylene)
- C=CCCl.CCC=S: Ea = 71.4 ± 2.1 kcal/mol   energy change 30.1 ± 0.6 kcal/mol
- CCC(=S)C(Cl)CC: Ea = 74.6 ± 0.6 kcal/mol   energy change 0.7 ± 0.6 kcal/mol
- CC(CCl)C1(S)CC1: Ea = 76.0 ± 2.1 kcal/mol   energy change 12.3 ± 0.6 kcal/mol

Start: C[C@H](Cl)O[C@@]1(C)C=NCC1
- C=COC1(C)C=NCC1.Cl: Ea = 39.9 ± 0.7 kcal/mol   energy change 21.0 ± 0.7 kcal/mol  (loss of hydrogen chloride)
- CC(=O)Cl.CC1=CNCC1: Ea = 48.4 ± 0.7 kcal/mol   energy change 3.6 ± 0.7 kcal/mol
- C.CC(Cl)OC1=CN=CC1: Ea = 80.0 ± 0.7 kcal/mol   energy change 17.6 ± 0.7 kcal/mol  (loss of methane)
- CC(O)Cl.CC1=C=NCC1: Ea = 94.1 ± 0.7 kcal/mol   energy change 79.7 ± 2.1 kcal/mol